Easiest reactions found, calculated (gas phase, electronic energies; products apart; closed-shell steps only; machine-learned potential)

Reactions of CN[C@]1(N)C[C@@H](C)CC[C@@H]1O
* CN[C@H](N)C[C@@H](C)CCC=O, reaction energy 16.4 ± 0.8 kcal/mol, Ea = 99.4 ± 0.8 kcal/mol
* CNC(=N)CC(C)CC[CH-][OH2+], reaction energy 85.4 ± 0.8 kcal/mol, Ea = 101.1 ± 0.8 kcal/mol
* C=CCC[C@H](O)[C@](C)(N)NC, reaction energy 25.3 ± 0.8 kcal/mol, Ea = 125.5 ± 0.8 kcal/mol

* * *

Reactions of OC1C=CCC1=C=C=S
* O=C1C=CCC1C=C=S, reaction energy -25.3 ± 0.6 kcal/mol, Ea = 36.9 ± 0.7 kcal/mol
* O.S=C=C=C1C=CC=C1, reaction energy 5.9 ± 0.7 kcal/mol, Ea = 62.5 ± 0.6 kcal/mol
* OC1C=CC=C1C=C=S, reaction energy -11.8 ± 0.6 kcal/mol, Ea = 67.3 ± 0.6 kcal/mol
* C=CCC(=C=C=S)C=O, reaction energy 7.9 ± 0.6 kcal/mol, Ea = 90.0 ± 0.6 kcal/mol

* * *

Reactions of C=CP1CCCNO1
* C/C=[P+]1/CCC[N-]O1, reaction energy 49.2 ± 2.1 kcal/mol, Ea = 54.9 ± 2.1 kcal/mol
* C=CCNO/P=C\C, reaction energy 18.6 ± 0.6 kcal/mol, Ea = 57.5 ± 0.6 kcal/mol
* C=C=PCCCNO, reaction energy 35.7 ± 0.6 kcal/mol, Ea = 72.3 ± 0.6 kcal/mol
* CC1N2CCCP1O2, reaction energy 0.6 ± 0.6 kcal/mol, Ea = 72.5 ± 0.6 kcal/mol
* C=CP(CC)ON=C, reaction energy 6.7 ± 0.6 kcal/mol, Ea = 107.7 ± 0.6 kcal/mol

* * *

Reactions of C=C(CC)[Si](C)(SC)C(=O)F
* C=C(CC)[Si](C)(F)SC.[C-]#[O+], reaction energy -32.6 ± 0.8 kcal/mol, Ea = 22.0 ± 0.8 kcal/mol
* C=C(CC)[SiH](C)C(=O)F.C=S, reaction energy 51.8 ± 0.8 kcal/mol, Ea = 77.0 ± 0.8 kcal/mol
* CC[C@]12C[C@](F)(O1)[Si@]2(C)SC, reaction energy 49.2 ± 0.8 kcal/mol, Ea = 81.7 ± 0.8 kcal/mol

* * *

Reactions of C=C(OCC)C(O)O
* C=C(C=O)OCC.O, reaction energy 8.8 ± 0.3 kcal/mol, Ea = 46.2 ± 0.3 kcal/mol
* C=C.CC(=O)C(O)O, reaction energy 6.9 ± 0.3 kcal/mol, Ea = 49.2 ± 0.3 kcal/mol
* CCO/C(=C\O)CO, reaction energy 7.5 ± 0.3 kcal/mol, Ea = 76.2 ± 0.3 kcal/mol
* C#CC(O)O.CCO, reaction energy 38.5 ± 0.3 kcal/mol, Ea = 83.0 ± 0.3 kcal/mol

* * *

Reactions of CC(F)(C=O)C(=O)F
* C/C(F)=C(/F)OC=O, reaction energy 16.0 ± 0.6 kcal/mol, Ea = 55.2 ± 0.6 kcal/mol
* C=C(C=O)C(=O)F.F, reaction energy 7.6 ± 0.6 kcal/mol, Ea = 62.8 ± 0.6 kcal/mol
* CC(=C=O)C(=O)F.F, reaction energy -0.3 ± 0.6 kcal/mol, Ea = 80.1 ± 0.6 kcal/mol

* * *

Reactions of C=CC(O)(O)ON=C=CC
* C/C=C(/CC=C(O)O)N=O, reaction energy -10.2 ± 0.7 kcal/mol, Ea = 29.9 ± 0.7 kcal/mol
* C=CC(=O)O.CC=C=NO, reaction energy -2.7 ± 0.7 kcal/mol, Ea = 34.8 ± 0.7 kcal/mol
* C=CC(=O)ON=C=CC.O, reaction energy -0.1 ± 0.7 kcal/mol, Ea = 41.4 ± 0.7 kcal/mol
* C/C=C\N=O.C=CC(=O)O, reaction energy -5.3 ± 0.7 kcal/mol, Ea = 44.7 ± 0.7 kcal/mol

* * *

Reactions of NC[C@]1(S)C=CC[C@H]1[SiH3]
* NCC1=CC=CC1[SiH3].S, reaction energy 12.1 ± 0.6 kcal/mol, Ea = 46.1 ± 0.6 kcal/mol
* NC[C@]12S[C@H]1CC[C@H]2[SiH3], reaction energy -6.9 ± 0.6 kcal/mol, Ea = 55.1 ± 0.6 kcal/mol
* C=N.[SiH3]C1CCC=C1S, reaction energy 21.8 ± 0.6 kcal/mol, Ea = 56.7 ± 0.6 kcal/mol
* NCC(=S)/C=C\CC[SiH3], reaction energy 13.2 ± 0.6 kcal/mol, Ea = 67.8 ± 0.6 kcal/mol
* CN.[SiH3]C1CC=CC1=S, reaction energy 12.6 ± 0.6 kcal/mol, Ea = 73.0 ± 0.6 kcal/mol